Calculated reactions (electronic energies, gas phase; closed-shell steps only)

CC(C)(N)C=O
→ CC1(C)NC1O: activation energy 246 ± 2 kJ/mol
→ C=C(C)C=O.N: activation energy 280 ± 2 kJ/mol
→ CC1(C)OC1N: activation energy 300 ± 2 kJ/mol
→ C.CC(N)=C=O: activation energy 319 ± 2 kJ/mol


C=NC1=CCCCC1=S
→ C1=C2[N-]C[S+]=C2CCC1: activation energy 89 ± 9 kJ/mol
→ C=NC1=C(S)CCC=C1: activation energy 257 ± 3 kJ/mol
→ C=C.C=CC(=C=S)N=C: activation energy 313 ± 3 kJ/mol
→ C=NC1=C2SC2CCC1: activation energy 325 ± 9 kJ/mol
→ C1=C2NCSC2=CCC1: activation energy 347 ± 3 kJ/mol


COCCN(C#[NH+])C(C)(C)C
→ C.CC(C)(C)N(C#[NH+])CC=O: activation energy 406 ± 9 kJ/mol


CCN(OC)PN
→ CCN=[PH](N)OC: activation energy 195 ± 9 kJ/mol
→ CC/N=P\N.CO: activation energy 214 ± 2 kJ/mol
→ CC/N=P/N.CO: activation energy 219 ± 2 kJ/mol
→ CCN(N)POC: activation energy 227 ± 2 kJ/mol
→ C/C=N/PN.CO: activation energy 249 ± 2 kJ/mol
→ COCN(C)PN: activation energy 375 ± 3 kJ/mol


C/N=C1/C=C(C)CC1=O
→ C=NC1=C(O)CC(C)=C1: activation energy 167 ± 3 kJ/mol


C#CC(C)(CP)SC
→ C=C=C(C)CP.C=S: activation energy 171 ± 2 kJ/mol
→ CSC1=C(C)CPC1: activation energy 213 ± 9 kJ/mol
→ C[S+]1[C-]2CPCC21C: activation energy 221 ± 9 kJ/mol
→ CSC=C=C(C)CP: activation energy 225 ± 2 kJ/mol
→ CSC1=CC1(C)CP: activation energy 311 ± 9 kJ/mol